Calculated reactions, lowest barriers found (electronic energies, gas phase; products apart; ±0.6 kcal/mol)

# NC(=O)CC(O)C=S
- NC1=C[C@H](O)[C@H](S)O1: activation energy 38.1 kcal/mol, ΔE 15.0 kcal/mol
- NC1(O)CC(O)=CS1: activation energy 39.1 kcal/mol, ΔE 9.5 kcal/mol
- N=C(O)CC(O)C=S: activation energy 47.4 kcal/mol, ΔE 13.3 kcal/mol  ([1,3] hydrogen shift)
- N=C1C[C@H](O)[C@H](S)O1: activation energy 52.2 kcal/mol, ΔE 8.5 kcal/mol
- C=C(N)OS/C=C/O: activation energy 52.8 kcal/mol, ΔE 44.0 kcal/mol  ([3,3] sigmatropic shift)
- N=C1CC(O)CSO1: activation energy 73.1 kcal/mol, ΔE 21.0 kcal/mol
- CC(O)C=S.N=C=O: activation energy 87.3 kcal/mol, ΔE 16.9 kcal/mol  (loss of isocyanic acid)
- NC(=O)CC1OC1=S.[H][H]: activation energy 89.5 kcal/mol, ΔE 44.6 kcal/mol  (loss of hydrogen)